Calculated reactions, lowest barriers found (gas phase, no zero-point energy; products apart; ±0.6 kcal/mol)

reaction, barrier, reaction energy (kcal/mol)
CC1=NCC(O)SC1=O -> C/C(=N/CC=O)C(O)=S | 40.6 | 13.8
CC1=NCC(O)SC1=O -> C/C(=[NH+]/CC=O)C([O-])=S | 43.1 | 14.1
CC1=NCC(O)SC1=O -> C/C(=N/CC=O)C(=O)S | 50.7 | 12.5
CC1=NCC(O)SC1=O -> C=NC(C)=C=O.OC=S | 56.7 | 45.5
CC1=NCC(O)SC1=O -> C/C(C=O)=N/CC(O)=S | 58.0 | 14.2
CC1=NCC(O)SC1=O -> CC1=NC[C@H]2O[C@]1(O)S2 | 67.4 | 18.6
CC1=NCC(O)SC1=O -> C=NC(C)C(=O)SC=O | 69.0 | 13.5
CC1=NCC(O)SC1=O -> C/N=C(/C)C(=O)SC=O | 94.0 | 11.4